Isomers, calculated energies in kcal/mol (gas phase, electronic energies; best shapes found; machine-learned potential, ±0.6 kcal/mol)

| isomer | energy |
|---|---|
| C[C@@H]1CSC(=O)[C@]1(C)Br | 0.0 |
| C[C@H]1C(=O)SC[C@@]1(C)Br | 0.1 |
| CC1=C(O)SCC1(C)Br | 15.5 |
| C=C(C)C(C)(Br)C(=O)S | 23.9 |
| C[C@H](C=S)[C@@](C)(Br)C=O | 32.8 |